Calculated relative energies of isomers, kcal/mol (electronic energies, gas phase; best shapes found; machine-learned potential, ±0.7 kcal/mol)

CC(ON)/C(F)=N/CC=O < C=C(ON)/C(F)=N/C(C)O < C/C(ON)=C(\F)N1CC1O < C/C([O-])=C(\F)[N+]1(N)CC1O < [CH2-][N+](=C\O)/C(F)=C(/C)ON
0.0, 2.1, 28.7, 29.5, 58.8

C=C1CCCC1=S < C1=CCCCSC=1 < C#CCCCC=S < C#CCC/C=C/S
0.0, 28.9, 37.1, 37.7

C#Cc1cccnc1C(C)C < C=C=C1C=CC=N[C@@]12C[C@@H]2C < CC(C)C1=NC2C=C=C1C=C2
0.0, 34.0, 75.5

C[C@@H]1CC=N[C@]1(C)C=N < C=CC(C)(C=N)/N=C\C < C=CN1[C@@H](C)[C@@]1(C)C=N
0.0, 24.4, 31.1